Lowest calculated barriers found (electronic energies, gas phase; products apart; closed-shell steps only; machine-learned potential)

# C[C@@H]1N[C@H](C)S[C@]1(C)F
  C/C=N/C(C)C(C)=S.F   ΔE = +27.3 ± 0.7 kcal/mol, activation energy 43.4 ± 0.7 kcal/mol
  C.C[C@H]1N=C[C@@](C)(F)S1   ΔE = +17.1 ± 0.6 kcal/mol, activation energy 92.1 ± 2.1 kcal/mol


# CS/C(C)=C(\Cl)C/C(C)=C/N
  CS[C@@]1(C)[C@H](N)[C@]2(C)C[C@@]21Cl   ΔE = +12.1 ± 0.8 kcal/mol, activation energy 58.7 ± 2.1 kcal/mol


# CCC(CC#N)(OC)OC
  CC/C(=C/C#N)OC.CO   ΔE = +17.8 ± 0.7 kcal/mol, activation energy 59.4 ± 0.7 kcal/mol
  C=C=NC(CC)(OC)OC   ΔE = +24.5 ± 0.7 kcal/mol, activation energy 64.6 ± 0.7 kcal/mol
  C=C=N.CC=C(OC)OC   ΔE = +48.0 ± 0.7 kcal/mol, activation energy 73.2 ± 0.7 kcal/mol
  CCC(=O)CC#N.COC   ΔE = +7.8 ± 0.7 kcal/mol, activation energy 73.9 ± 0.7 kcal/mol
  CCCC(C#N)(OC)OC   ΔE = +3.3 ± 0.7 kcal/mol, activation energy 93.7 ± 0.7 kcal/mol


# COCC(C=[N+](C)C)C(=O)O
  CN(C)[C@@H]1COC[C@H]1C(O)=[OH+]   ΔE = +18.2 ± 0.8 kcal/mol, activation energy 62.2 ± 0.8 kcal/mol